Calculated reaction energies (gas phase, no zero-point energy; products apart; from a machine-learned potential, ±0.6 kcal/mol)

reaction, reaction energy (kcal/mol)
C=C[C@H]1CC[C@@]1(F)CN -> C/C=C/CC/C(F)=C\N | -2.2
C=C[C@H]1CC[C@@]1(F)CN -> F[C@@]12CC[C@@H]1CCNC2 | -13.5
C=C[C@H]1CC[C@@]1(F)CN -> C=CC1CC=C1CN.F | 20.9
C=C[C@H]1CC[C@@]1(F)CN -> C=CC1=C(CN)CC1.F | 15.6
CC1=C2O[C@H](CO)[C@H]2O1 -> CC(=O)C1=CC(CO)O1 | -58.4
CC1=C2O[C@H](CO)[C@H]2O1 -> CC(=C=O)O/C=C/CO | -46.3
CC(=O)SC(C)(CO)N=O -> C=O.CC(=O)S/C(C)=N\O | 4.3
CC(=O)SC(C)(CO)N=O -> C[C@]1(N=O)CO[C@@](C)(O)S1 | -1.5
CC(=O)SC(C)(CO)N=O -> CC(=S)OC(C)(CO)N=O | 11.6